Calculated reactions (gas phase, no zero-point energy; relative to separate molecules; machine-learned potential, ±4 kJ/mol)

C=CC(=C)OC.FC(F)(F)O[SiH2]Cl

| product | barrier (kJ/mol) |
|---|---|
| C/C=C(\C[SiH](Cl)OC(F)(F)F)OC | 115 |
| C=CC(Cl)(C[SiH2]OC(F)(F)F)OC | 119 |
| CO/C(C)=C/C[SiH](Cl)OC(F)(F)F | 137 |
| C=C(OC)[C@@H](C)[Si@H](Cl)OC(F)(F)F | 189 |

C=CC(=C)OC.Cl[SiH2]c1cccs1

| product | barrier (kJ/mol) |
|---|---|
| C=C(OC)[C@@H]1C[C@H]2C=C[C@]1([SiH2]Cl)S2 | 123 |
| COC1=CC[C@@H]2C=CS[C@]2([SiH2]Cl)C1 | 136 |
| COC1=CC[C@@]2([SiH2]Cl)SC=C[C@H]2C1 | 136 |
| CO/C(C)=C/C[SiH](Cl)c1cccs1 | 138 |
| COC1=CC[C@@H]2SC([SiH2]Cl)=C[C@@H]2C1 | 138 |
| CO/C(C)=C\C[SiH](Cl)c1cccs1 | 198 |

C=CC(=C)OC.O=C[SiH2]Cl

| product | barrier (kJ/mol) |
|---|---|
| COC1=CCOC([SiH2]Cl)C1 | 67 |
| COC1=CCC([SiH2]Cl)OC1 | 88 |
| C/C=C(\C[SiH](Cl)C=O)OC | 96 |
| CO/C(C)=C/C[SiH](Cl)C=O | 124 |
| CO/C(C)=C\C[SiH](Cl)C=O | 180 |
| C=C=C(COC[SiH2]Cl)OC | 221 |